Calculated start, saddle point and product (gas phase, no zero-point energy; machine-learned potential, ±0.4 kcal/mol)

C=C1[C@H]2[C@H](C)N12 → C=C=N/C=C/C

Reactant (Å):
C -1.0 -0.9 2.3
C -0.5 -0.6 1.1
C -0.7 -0.5 -0.3
C 0.2 0.7 -0.5
C 1.0 0.9 -1.7
N 0.7 -0.4 0.4
H -0.4 -0.9 3.1
H -2.1 -1.0 2.4
H -0.9 -1.2 -1.1
H -0.0 1.6 0.1
H 2.0 1.4 -1.5
H 1.3 -0.1 -2.1
H 0.5 1.5 -2.4

Transition state (Å), 25.9 kcal/mol above it:
C -1.0 -0.8 2.4
C -0.1 -0.6 1.4
C -0.0 -0.6 -0.1
C 0.2 0.7 -0.6
C 0.6 0.9 -2.0
N 1.1 -0.6 1.0
H -0.7 -1.1 3.4
H -2.1 -0.8 2.1
H -0.2 -1.5 -0.7
H 0.3 1.5 0.1
H 1.6 1.2 -2.1
H 0.4 0.1 -2.6
H -0.0 1.8 -2.4

Product (Å), at -27.9 kcal/mol:
C -1.2 -1.0 3.0
C -0.5 -0.3 2.1
C 0.1 0.0 -0.1
C 0.7 0.8 -1.0
C 0.7 0.6 -2.5
N 0.1 0.3 1.2
H -0.7 -1.8 3.5
H -2.2 -0.7 3.3
H -0.5 -0.8 -0.5
H 1.3 1.6 -0.6
H 1.8 0.4 -2.8
H 0.1 -0.3 -2.7
H 0.4 1.4 -3.0

Changing bonds at start, saddle and product (Å; atoms numbered as listed): C2–C3 1.44, 1.48, 2.31; C4–N6 1.49, 2.23, 2.38


C[C@@H](O)[C@@H](O)Cl → CC(O)C=O.Cl (loss of hydrogen chloride)

Reactant (Å):
C -0.7 -0.8 0.5
O -1.1 -1.9 -0.1
C -0.1 0.2 -0.5
O 0.9 -0.5 -1.2
C 0.4 1.5 0.2
Cl 0.6 -1.3 1.7
H -1.5 -0.4 1.1
H -0.5 -2.1 -0.8
H -0.9 0.4 -1.2
H 1.7 -0.6 -0.6
H 1.3 1.3 0.8
H -0.4 2.0 0.7
H 0.8 2.2 -0.6

Transition state (Å), 35.0 kcal/mol above it:
C -1.0 -0.7 0.3
O -1.0 -1.9 0.1
C -0.1 0.3 -0.6
O 0.8 -0.4 -1.3
C 0.3 1.5 0.2
Cl 1.5 -1.5 1.3
H -1.8 -0.2 0.8
H -0.1 -2.2 -0.2
H -0.9 0.6 -1.3
H 1.4 -0.8 -0.6
H 1.1 1.2 0.9
H -0.5 2.0 0.7
H 0.8 2.2 -0.5

Product (Å), at 9.2 kcal/mol:
C -1.2 -0.6 0.2
O -0.8 -1.6 0.6
C -0.4 0.3 -0.7
O 0.6 -0.3 -1.4
C 0.2 1.5 0.2
Cl 2.2 -2.2 0.9
H -2.2 -0.2 0.5
H 0.9 -2.2 0.8
H -1.0 0.8 -1.4
H 1.3 -0.7 -0.8
H 0.9 1.1 0.9
H -0.6 2.0 0.7
H 0.7 2.2 -0.5

Bond lengths, start to saddle to product (Å; atoms in order): C1–Cl6 1.83, 2.85, 3.86; O2–H8 0.97, 1.00, 1.86; Cl6–H8 2.91, 2.31, 1.30